C=CCCOC(=O)OC with 7 partners: lowest computed barriers found (gas phase, no zero-point energy; reactants and products apart; closed-shell steps only; ±0.8 kcal/mol)

ozone: COC(=O)OCCC1COOO1, barrier 3.9 kcal/mol, ΔE -57.0 kcal/mol
hydrogen fluoride: C=CCCOC(O)(F)OC, barrier 30.7 kcal/mol, ΔE 6.4 kcal/mol
phosphaethene: C=PC(C)CCOC(=O)OC, barrier 31.8 kcal/mol, ΔE -27.4 kcal/mol
dimethylamine: C=CCCO.COC(=O)N(C)C, barrier 34.6 kcal/mol, ΔE -5.7 kcal/mol
hydroxylamine: C=CCCOC(O)(OC)ON, barrier 41.2 kcal/mol, ΔE 5.3 kcal/mol
methanethiol: C=CCCOC(O)(OC)SC, barrier 42.2 kcal/mol, ΔE 9.4 kcal/mol
hydrogen cyanide: C=NC/C=C/COC(=O)OC, barrier 43.4 kcal/mol, ΔE -0.7 kcal/mol